Easiest reactions found, calculated (gas phase, electronic energies; products apart; closed-shell steps only)

C[C@@](F)(Br)[C@@](C)(F)S
- CC(=S)C(C)(F)Br.F: barrier 47.0 ± 0.6 kcal/mol, energy change +9.7 ± 0.6 kcal/mol  (loss of hydrogen fluoride)
- CC(F)=S.CC(F)Br: barrier 84.9 ± 0.6 kcal/mol, energy change +16.2 ± 0.6 kcal/mol
- C.CC(F)(Br)C(F)=S: barrier 93.8 ± 2.1 kcal/mol, energy change +19.0 ± 0.6 kcal/mol  (loss of methane)
C[C@]12C=N[C@@]1(C)CN[C@]2(C)N
- CC(=N)[C@@]1(C)C=N[C@@]1(C)CN: barrier 54.0 ± 0.8 kcal/mol, energy change +11.6 ± 0.8 kcal/mol
- C#N.CC1=C(C)C(C)(N)NC1: barrier 68.2 ± 2.1 kcal/mol, energy change +3.1 ± 0.8 kcal/mol  (retro-[2+2] cycloaddition)
CC(C)N(S)C#CF
- CC(C)[N+]([S-])=C=CF: barrier 30.3 ± 0.6 kcal/mol, energy change -12.8 ± 0.6 kcal/mol  ([1,4] hydrogen shift)
- C=CC.FC=C=NS: barrier 41.9 ± 0.6 kcal/mol, energy change -2.5 ± 0.6 kcal/mol  (loss of propene)
- CC(C)N=C=C(F)S: barrier 45.3 ± 2.1 kcal/mol, energy change -37.9 ± 0.6 kcal/mol  ([1,3] shift of a group)
- C[C@H]1C[C@H](F)[C]N1S: barrier 49.2 ± 0.6 kcal/mol, energy change -22.8 ± 0.6 kcal/mol
- C=CC.FC#CNS: barrier 74.0 ± 0.6 kcal/mol, energy change +23.9 ± 0.6 kcal/mol  (loss of propene)
CC#CC(C)C(=O)F
- CC#CC(C)=C=O.F: barrier 61.1 ± 0.6 kcal/mol, energy change +28.5 ± 0.6 kcal/mol  (loss of hydrogen fluoride)
- C=C=C1[C@H](C)[C@@]1(O)F: barrier 66.3 ± 0.6 kcal/mol, energy change +42.9 ± 0.6 kcal/mol
- C=C=C1[C@H](C)[C@]1(O)F: barrier 66.8 ± 0.6 kcal/mol, energy change +42.9 ± 0.6 kcal/mol
- CC=C=C(C)F.[C-]#[O+]: barrier 71.2 ± 0.6 kcal/mol, energy change +20.2 ± 0.6 kcal/mol  (loss of carbon monoxide)
- CC#C/C(C)=C(/O)F: barrier 77.2 ± 0.6 kcal/mol, energy change +18.4 ± 0.6 kcal/mol  ([1,3] hydrogen shift)
- CC#C/C(C)=C(\O)F: barrier 77.5 ± 0.6 kcal/mol, energy change +15.3 ± 0.6 kcal/mol  ([1,3] hydrogen shift)
- Cc1cc(C)c(F)o1: barrier 77.6 ± 0.6 kcal/mol, energy change -13.3 ± 0.6 kcal/mol
- CC1=C=C(C)C(F)O1: barrier 83.8 ± 0.6 kcal/mol, energy change +48.7 ± 0.6 kcal/mol
- CC#CC(C)F.[C-]#[O+]: barrier 90.8 ± 0.6 kcal/mol, energy change +18.0 ± 0.6 kcal/mol  (loss of carbon monoxide)
C/C=C/C(C)(N)C#COC
- COC1=C2[C@H]([C@@H]1C)[C@@]2(C)N: barrier 58.0 ± 2.1 kcal/mol, energy change +25.8 ± 0.7 kcal/mol
- C#CC.COC=C=C(C)N: barrier 59.9 ± 0.7 kcal/mol, energy change +22.0 ± 0.7 kcal/mol
- C/C=[C-]/C(C)([NH3+])C#COC: barrier 69.9 ± 0.7 kcal/mol, energy change +67.7 ± 0.7 kcal/mol  ([1,3] hydrogen shift)
- C/C=C/C1(C)N/C1=C/OC: barrier 77.3 ± 0.7 kcal/mol, energy change -3.7 ± 0.7 kcal/mol
- C.C/C=C/C(=N)C#COC: barrier 103.0 ± 0.7 kcal/mol, energy change +8.4 ± 0.7 kcal/mol  (loss of methane)
COC(F)(OC=S)OCN
- C=N.COC(O)(F)OC=S: barrier 37.5 ± 0.7 kcal/mol, energy change +16.4 ± 0.7 kcal/mol
- COC(=O)OC=S.NCF: barrier 42.8 ± 0.7 kcal/mol, energy change -3.0 ± 0.7 kcal/mol
- COC(=O)F.NCOC=S: barrier 49.8 ± 0.7 kcal/mol, energy change -7.1 ± 0.7 kcal/mol
- CSC=O.NCOC(=O)F: barrier 63.2 ± 0.7 kcal/mol, energy change -20.5 ± 0.7 kcal/mol
- CO[C@]1(F)O[C@@H](N)[C@H](S)O1: barrier 66.5 ± 0.7 kcal/mol, energy change -13.2 ± 0.7 kcal/mol
- NCO[C@]1(F)OC[C@@H](S)O1: barrier 75.7 ± 0.7 kcal/mol, energy change -11.2 ± 0.7 kcal/mol
CN(C(N)=S)C(O)[SiH2]F
- CN(C(=N)S)C(O)[SiH2]F: barrier 43.8 ± 0.6 kcal/mol, energy change +22.4 ± 0.6 kcal/mol  ([1,3] hydrogen shift)
- CN1[C@H](N)S[Si@@H](F)[C@@H]1O: barrier 45.1 ± 0.7 kcal/mol, energy change -10.0 ± 0.6 kcal/mol
- C/N=C(/N)S.O=C[SiH2]F: barrier 48.3 ± 0.7 kcal/mol, energy change +37.9 ± 0.6 kcal/mol
- C[NH+](C(=N)[S-])C(O)[SiH2]F: barrier 48.9 ± 0.6 kcal/mol, energy change +27.4 ± 0.6 kcal/mol  ([1,3] hydrogen shift)
- CNC(N)=S.O=C[SiH2]F: barrier 52.8 ± 0.6 kcal/mol, energy change +24.4 ± 0.7 kcal/mol
- CN1[C@H]([SiH2]F)O[C@@]1([NH3+])[S-]: barrier 64.5 ± 0.7 kcal/mol, energy change +49.7 ± 0.6 kcal/mol
CC/C(S)=C(\C)C(C)O
- C/C=C(/C)C(=S)CC.O: barrier 35.3 ± 0.6 kcal/mol, energy change +9.3 ± 0.6 kcal/mol  (loss of water)
C/C=C1\CC(CO)NN=C1C
- C/C=C(\CC(=N)CO)C(C)=N: barrier 70.6 ± 2.1 kcal/mol, energy change -6.4 ± 0.8 kcal/mol
- C/C=C(\CCCO)[C-](C)[N+]#N: barrier 76.3 ± 0.8 kcal/mol, energy change +19.6 ± 0.8 kcal/mol
- C/C=C1\CCNN=C1C.C=O: barrier 96.8 ± 0.8 kcal/mol, energy change +22.2 ± 0.8 kcal/mol  (loss of formaldehyde)
C/C=C(\NCCC)C(C)O
- CCC/N=C(/CC)C(C)O: barrier 66.7 ± 0.7 kcal/mol, energy change -0.7 ± 0.7 kcal/mol  ([1,3] hydrogen shift)
- C=N/C(=C\C)C(C)O.CC: barrier 86.5 ± 2.1 kcal/mol, energy change +20.3 ± 0.7 kcal/mol  (loss of ethane)
- C/C=C\NCCC.CC=O: barrier 88.6 ± 0.7 kcal/mol, energy change +15.2 ± 0.7 kcal/mol  (loss of acetaldehyde)
- C[C@H]1[C@@H]([C@@H](C)O)NC[C@@H]1C: barrier 110.6 ± 0.7 kcal/mol, energy change -12.8 ± 0.7 kcal/mol
CC(=C=S)P(C)CS
- C/P=C(/C)C=S.C=S: barrier 42.7 ± 0.6 kcal/mol, energy change +30.6 ± 0.6 kcal/mol
- CC1C(=S)SCP1C: barrier 43.0 ± 0.6 kcal/mol, energy change -26.4 ± 0.6 kcal/mol
- C=PCS.CC#CS: barrier 51.8 ± 0.6 kcal/mol, energy change +49.2 ± 0.6 kcal/mol
- CC(=S)/C(C)=P\CS: barrier 67.3 ± 0.6 kcal/mol, energy change +5.4 ± 0.6 kcal/mol  ([1,3] shift of a group)
- C/P=C/S.CC=C=S: barrier 67.8 ± 0.6 kcal/mol, energy change +32.7 ± 0.6 kcal/mol
C=C(OC)OC(N)Cl
- C=C(OC)OC=N.Cl: barrier 18.1 ± 0.6 kcal/mol, energy change +12.1 ± 0.6 kcal/mol  (loss of hydrogen chloride)
- COC(C)=O.N=CCl: barrier 29.9 ± 0.6 kcal/mol, energy change -15.7 ± 0.6 kcal/mol
- C=C(O)OC.N=CCl: barrier 43.8 ± 0.6 kcal/mol, energy change +10.3 ± 0.6 kcal/mol
- C=C(Cl)OC.NC=O: barrier 44.2 ± 0.6 kcal/mol, energy change -2.9 ± 0.6 kcal/mol